Computed reactions and their energies (electronic energies, gas phase; reactants and products apart)

reactant: C[C@H](NO)C1=C=N[C@@H]2OC2=C1
product: CC(NO)C1=C=[N+]=CC([O-])=C1
reaction energy: -56.8 ± 2.1 kcal/mol

---

reactant: CC/C(F)=C\C(Cl)Cl
product: C/C=C(F)\C=C\Cl.Cl
reaction energy: 12.4 ± 0.6 kcal/mol

reactant: CC/C(F)=C\C(Cl)Cl
product: CCC(F)=C=CCl.Cl
reaction energy: 31.4 ± 0.6 kcal/mol

reactant: CC/C(F)=C\C(Cl)Cl
product: CC=C=CC(Cl)Cl.F
reaction energy: 25.0 ± 0.6 kcal/mol

reactant: CC/C(F)=C\C(Cl)Cl
product: CCC#CC(Cl)Cl.F
reaction energy: 28.7 ± 0.6 kcal/mol

reactant: CC/C(F)=C\C(Cl)Cl
product: C.C=C(F)C=C(Cl)Cl
reaction energy: 21.9 ± 0.6 kcal/mol

---

reactant: CPC1=CCO1.N#CCOC#N
product: C/P=C1\OCC1C(=N)OCC#N
reaction energy: -43.3 ± 0.8 kcal/mol

reactant: CPC1=CCO1.N#CCOC#N
product: CPC1(/N=C/COC#N)C=CO1
reaction energy: -11.7 ± 0.8 kcal/mol

---

reactant: C=CC(=O)CBr.O=C1[C@H]2[C@@H](F)[C@@H]12
product: O=C1[C@H]2[C@@H]1[C@]2(F)C/C=C(\O)CBr
reaction energy: -20.8 ± 0.8 kcal/mol

reactant: C=CC(=O)CBr.O=C1[C@H]2[C@@H](F)[C@@H]12
product: C/C=C(/CBr)O[C@]1(F)[C@H]2C(=O)[C@H]21
reaction energy: -10.2 ± 0.8 kcal/mol